Calculated reaction energies (electronic energies, gas phase; products apart; from a machine-learned potential, ±0.7 kcal/mol)

{
 "reactant": "C=CC(OC(=O)CC(=O)O)C(C)C",
 "reactions_kcal_mol": [
  {
   "product": "CC(C)/C=C/COC(=O)CC(=O)O",
   "reaction_energy": 1.7,
   "type": "[3,3] sigmatropic shift"
  },
  {
   "product": "C=CC(O)C(C)C.O=C1CC(=O)O1",
   "reaction_energy": 33.6
  },
  {
   "product": "C=C=CC(C)C.O=C(O)CC(=O)O",
   "reaction_energy": 27.2
  },
  {
   "product": "C=CC(OC(C)=O)C(C)C.O=C=O",
   "reaction_energy": -7.3,
   "type": "loss of carbon dioxide"
  },
  {
   "product": "C=C=O.C=CC(OC(=O)O)C(C)C",
   "reaction_energy": 32.2,
   "type": "loss of ketene"
  },
  {
   "product": "CC(C)C1=CCC(O)(CC(=O)O)O1",
   "reaction_energy": -3.6
  }
 ]
}
{
 "reactant": "C=CC(OC(=O)CBr)B(O)O",
 "reactions_kcal_mol": [
  {
   "product": "O=C(CBr)OC/C=C/B(O)O",
   "reaction_energy": -2.4,
   "type": "[3,3] sigmatropic shift"
  },
  {
   "product": "O=C(CBr)O/C=C\\CB(O)O",
   "reaction_energy": -3.9,
   "type": "[1,3] shift of a group"
  },
  {
   "product": "C=C=CB(O)O.O=C(O)CBr",
   "reaction_energy": 19.2
  },
  {
   "product": "OB(O)C1=CCC(O)(CBr)O1",
   "reaction_energy": -5.1
  },
  {
   "product": "OB(O)C1CCO/C(=C\\Br)O1",
   "reaction_energy": 14.9
  },
  {
   "product": "O=C(CBr)OC1CCOB1O",
   "reaction_energy": -5.4
  }
 ]
}